Calculated reactions, lowest barriers found (electronic energies, gas phase; reactants and products apart)

reaction, barrier, reaction energy (kcal/mol)
C[Si](C)(C)CS.c1ccoc1>>C[Si](C)(C)CSC1C=CCO1,38 ± 1,-5 ± 1
C[Si](C)(C)CS.c1ccoc1>>C[Si](C)(C)CSC1C=COC1,48 ± 2,-6 ± 1
C[Si](C)(C)CS.c1ccoc1>>C[Si](C)(CS)CC1C=CCO1,66 ± 1,-3 ± 1
C=C(C)C(N)C=C=S>>C[C@]12CC(=S)[C@H]1[C@@H]2N,26 ± 1,3 ± 1
C=C(C)C(N)C=C=S>>C#CS.C=C(C)C=N,36 ± 1,31 ± 1
C=C(C)C(N)C=C=S>>C=C(C)C([NH3+])C#C[S-],51 ± 1,36 ± 1
SCC1CO1>>OCC1CS1,43 ± 1,-15 ± 1
SCC1CO1>>O=CCCS,61 ± 2,-22 ± 1
SCC1CO1>>OC/C=C\S,63 ± 1,-10 ± 1
SCC1CO1>>CC(=O)CS,63 ± 2,-28 ± 1
SCC1CO1>>SC1COC1,64 ± 1,1 ± 1
SCC1CO1>>C=CCOS,76 ± 1,10 ± 1